Lowest calculated barriers found (gas phase, electronic energies; products apart; closed-shell steps only; from a machine-learned potential, ±0.6 kcal/mol)

reactant: C#CC1=NSCN1C(=C)C#N
product: C#CC1N=[S+][CH-]N1C(=C)C#N
barrier: 73.2 kcal/mol
reaction energy: 31.6 kcal/mol

reactant: CC(N=C=O)NC=N
product: CC(N=C=O)/N=C/N
barrier: 51.3 kcal/mol
reaction energy: 0.4 kcal/mol

reactant: CC(N=C=O)NC=N
product: C#N.CC=N.N=C=O
barrier: 52.0 kcal/mol
reaction energy: 31.8 kcal/mol

reactant: CC(N=C=O)NC=N
product: CC1N=CNC(=O)N1
barrier: 56.1 kcal/mol
reaction energy: -16.9 kcal/mol